Calculated relative energies of isomers, kcal/mol (gas phase, electronic energies; best shapes found; machine-learned potential)

C/C(C=O)=C\C(C)C  0
C/C(C=O)=C/C(C)C  2 ± 1
CC1=C(C(C)C)C1O  38 ± 1

---

CO/C(C)=C/P1CC1C  0
C=C(C)P/C=C(\C)OC  3 ± 1
CO/C(C)=C/P=C(C)C  4 ± 1
C=C(C)P1CC1(C)OC  8 ± 1

---

C#C[C@@H]1C[C@@H](C)C=N1  0
C=C1[C@H]2[C@@H]1N=C[C@@H]2C  3 ± 1
C=C1C2CC(C)=CN12  9 ± 1

---

C/C(C#N)=C(/N)CF  0
CC(=C=N)C(=N)CF  25 ± 1
CC(=C=N)/C(N)=C\F  32 ± 1
CC1(C(=N)CF)C=N1  42 ± 1
CC1=[C-][NH2+]N=C1CF  70 ± 1

---

C=C/N=C/CCN=C  0
C=C/N=C\CCN=C  3 ± 1
C=NCCC1CC=N1  6 ± 1

---

CC1=C(N=O)CC(C)O1  0
C=CO/C(C)=C(\C)N=O  24 ± 1
C=C(N=O)[C@@]1(C)O[C@H]1C  31 ± 2